Calculated reactions, lowest barriers found (electronic energies, gas phase; products apart; closed-shell steps only)

Reactions of CC=C=C(CO)C(C)O
- C=O.CCC#CC(C)O: barrier 45.9 ± 0.4 kcal/mol, ΔE = 22.2 ± 0.4 kcal/mol
- CC=O.CCC#CCO: barrier 46.0 ± 0.4 kcal/mol, ΔE = 17.2 ± 0.4 kcal/mol
- C=CO.CCC#CCO: barrier 62.9 ± 0.4 kcal/mol, ΔE = 26.5 ± 0.4 kcal/mol
- C/C=C/[C@]1([C@H](C)O)CO1: barrier 71.2 ± 0.4 kcal/mol, ΔE = -3.6 ± 0.4 kcal/mol
- C=CC(=C=CC)CO.O: barrier 72.6 ± 0.4 kcal/mol, ΔE = 13.3 ± 0.4 kcal/mol
- CC=C=CCO.CC=O: barrier 84.0 ± 0.4 kcal/mol, ΔE = 16.6 ± 0.4 kcal/mol
- C=O.CC=C=CC(C)O: barrier 87.7 ± 0.4 kcal/mol, ΔE = 21.1 ± 0.4 kcal/mol
- C.CC=C=C(C=O)CO: barrier 93.8 ± 0.4 kcal/mol, ΔE = 7.3 ± 0.4 kcal/mol

* * *

Reactions of C[C@]1(O)C[C@H]2C[C@]21P
- CC1(O)CCCC1=P: barrier 56.1 ± 2.1 kcal/mol, ΔE = -27.0 ± 0.6 kcal/mol
- C=CC/C(P)=C(/C)O: barrier 65.4 ± 2.1 kcal/mol, ΔE = -11.2 ± 0.6 kcal/mol
- CC(=O)C[C@H]1C[C@@H]1P: barrier 67.9 ± 0.6 kcal/mol, ΔE = -14.8 ± 0.6 kcal/mol
- CC1=C[C@H]2C[C@@]12P.O: barrier 81.1 ± 0.6 kcal/mol, ΔE = 25.7 ± 0.6 kcal/mol